Isomers, calculated energies in kJ/mol (gas phase, electronic energies; best shapes found; ±3 kJ/mol)

Fc1occc1Cl < C=C=C(Cl)C(=O)F < O=C(F)C#CCCl < C=C(F)C(Cl)=C=O < C#C/C(Cl)=C(\O)F < C=C1OC(F)=C1Cl
0, 39, 55, 68, 126, 161

CN[C@@H]1N=C(N)C(=O)C[C@@H]1C < CN[C@@H]1NC(=N)C(=O)C[C@@H]1C < CNC1=NC(N)=C(O)CC1C < CCCC(=O)/C(N)=N\C=N\C < C=CC(/N=C(/N)C(=C)O)NC
0, 12, 16, 60, 143

C=CC#CC/N=C/CC < C=CC#CCNCC=C < C=CC#CCNC1CC1 < C=CC#CC[NH2+]C1[CH-]C1
0, 41, 55, 348

CC1(NN)C(=N)CCC1=O < C=C1NOC(=C)C1(C)NN < C=C1ON[C@@]2(C)N(N)[C@@]12C
0, 247, 267

C/C(N)=C(\S)C#N < CC(N)C(=S)C#N < CC1NC(=N)C1=S
0, 49, 94

C/P=C(\C(C)=O)C(C)F < C=CC(F)(PC)C(C)=O < CP[C@@]1(C(C)=O)C[C@H]1F < C=C(O)[C@]1(PC)C[C@H]1F < CP1[C@@](C)(O)[C@@]12C[C@H]2F
0, 18, 37, 91, 120

C=NC(=O)/C(Cl)=C(\N)SC < C=N/C(O)=C(\Cl)C(=N)SC < CSC(=N)C1(Cl)C(=O)N1C
0, 36, 98

CB1C[C@@H](F)C[C@@H](O)N1 < CB1C[C@@H](F)C[C@H](O)N1 < CB(N)CC(F)CC=O < CB(N)CC(F)/C=C\O
0, 6, 47, 73

C=C1NC[C@@H](C)[C@H]1NC < C=C/C(=N\C)C(C)CN < C=C[C@H](N=C)[C@H](C)CN < C=C1[C@@H]([C@H](C)CN)N1C
0, 34, 60, 134

C[C@@H]1CC=C2C=CC(=O)[C@H]21 < CC1C=C(C=O)C=C=CC1 < CC1C=c2ccc(o2)=CC1 < C[C@@H]1CC=C=C[C@H]2C(=O)[C@@H]12 < CC1/C=C(\O)C=C=C=CC1 < C/C1=C\C(=O)/C=C/C=C/C1 < C/C1=C\C(O)=C/C=C=CC1
0, 185, 262, 275, 351, 409, 455